Hydrogen shift, calculated (gas phase, electronic energies; closed-shell steps only; from a machine-learned potential, ±0.6 kcal/mol)

(reaction energy, barrier; kcal/mol)
C[C@H]1N[C@@H]2C[C@]12C=O | C[C@H]1[NH2+][C@@H]2[CH-][C@]12C=O | 55.7 | 66.4
F[C@H]1[SiH2][C@@H]2CCCN12 | FC1[SiH-]C2CCC[NH+]12 | 32.3 | 62.1
CC[C@H]1CC(=[NH2+])[C@H]2[BH2-][C@@H]12 | CC[C@H]1C[C@H](N)[C@H]2B[C@@H]12 | 20.3 | 28.1
C1=CNCCC2PC=12 | [C-]1=C[NH2+]CCC2P=C12 | 21.2 | 34.2
C[C@H]1NS[C@@H](C)C1=S | CC1=C([S-])C(C)[NH2+]S1 | 25.4 | 50.0
CN[Si@]12SCNN[C@H]1NC2=O | CN[Si@]12SCN[NH2+][C@H]1N=C2[O-] | 36.9 | 55.8
C[C@H]1NS[C@@H](C)C1=S | CC1=C([S-])C(C)[SH+]N1 | 38.9 | 50.9
CCC1=C(SC)NC=CC1 | CCC1=C(SC)[NH2+]C=C[CH-]1 | 40.3 | 54.1
C/C(=N/O)C1(Cl)CCC=CS1 | C/C(=N/O)C1(Cl)CC=C[CH-][SH+]1 | 49.4 | 55.5
C[C@H]1CCN[C@H]1[C@H](C)N | C[C@H]1[CH-]C[NH2+][C@H]1[C@H](C)N | 68.2 | 78.2
CC12COC1=NSC2 | C[C@]12[CH-][S+]=N[C@@H]1OC2 | 53.9 | 71.0
CN1CCCC1=O | C[NH+]1CCC=C1[O-] | 39.8 | 82.3